Reactions found by calculation (electronic energies, gas phase; reactants and products apart; closed-shell steps only; machine-learned potential)

O=N[C:3]1([S:2][NH2:1])C[SiH2:4]1>>O=N[C:3](C[SiH2:4][NH2:1])=[S:2]
broken N1–S2, C3–Si4; formed N1–Si4
Ea = 0.34 ± 0.02 eV; ΔE -1.72 ± 0.09 eV

NS[C:1]1(N=[O:2])C[SiH2:3]1>>NS[C:1]1=N[O:2][SiH2:3]C1
broken C1–Si3; formed O2–Si3
Ea = 0.91 ± 0.09 eV; ΔE -2.78 ± 0.02 eV

NS[C:1]1([N:2]=O)[SiH2][CH2:3]1>>NS[C:1]1=[CH:3][SiH2]1.O=[NH:2]
broken C1–N2, C3–H4; formed N2–H4
Ea = 2.27 ± 0.02 eV; ΔE +1.36 ± 0.02 eV


C/C=C(/OC)[C:1](=[O:2])[CH:3](C)[OH:4]>>C/C=C(/OC)[CH:1]([OH:2])[C:3](C)=[O:4]
broken C3–H5, O4–H6; formed C1–H5, O2–H6
Ea = 2.14 ± 0.02 eV; ΔE -0.02 ± 0.02 eV

CO/C(=[CH:1]/C)[C:2](=O)[CH:3](C)[OH:4]>>COC([CH2:1]C)=[C:2]=O.C[CH:3]=[O:4]
broken C2–C3, O4–H5; formed C1–H5
Ea = 2.48 ± 0.02 eV; ΔE +1.44 ± 0.02 eV

CO/C(C(=[O:2])[CH:3](C)[OH:4])=[CH:1]/C>>CO/C(=C(\[OH:2])[C:3](C)=[O:4])[CH2:1]C
broken C3–H5, O4–H6; formed C1–H5, O2–H6
Ea = 2.53 ± 0.02 eV; ΔE -0.15 ± 0.02 eV

CO/[C:2](C(=O)C(C)[OH:3])=[CH:1]/C>>CO[C@:2]1([CH2:1]C)C(=O)[C@H](C)[O:3]1
broken O3–H4; formed C1–H4, C2–O3
Ea = 2.75 ± 0.02 eV; ΔE +0.26 ± 0.02 eV

C/C=C(/OC)C(=O)[CH:1]([CH3:2])[OH:3]>>C/C=C(/OC)C(=O)[CH:1]=[CH2:2].[OH2:3]
broken C1–O3, C2–H4; formed O3–H4
Ea = 3.27 ± 0.02 eV; ΔE +0.78 ± 0.02 eV

C/C=[C:1](\C(C(C)O)=[O:4])[O:2][CH3:3]>>CC=[C:1]=C(C(C)O)[OH:4].[O:2]=[CH2:3]
broken C1–O2, C3–H5; formed O4–H5
Ea = 3.28 ± 0.02 eV; ΔE +1.66 ± 0.02 eV


C=C[C@@:1]1(N=[O:2])C[NH:3][C@@H:4]1C>>C=C/[C:1](C/[N:3]=[CH:4]/C)=N/[OH:2]
broken C1–C4, N3–H5; formed O2–H5
Ea = 0.65 ± 0.03 eV; ΔE -1.16 ± 0.03 eV

C=C[C@:1]1(N=O)[C@@H](C)N[CH2:2]1>>C=C/[C:1](=N\[O-])C(C)[NH+]=[CH2:2]
broken C1–C2
Ea = 1.52 ± 0.09 eV; ΔE +0.83 ± 0.03 eV


COC(=C=C=[CH2:1])[NH:2]C>>CO/C(C#C[CH3:1])=[N:2]\C
broken N2–H3; formed C1–H3
Ea = 2.16 ± 0.03 eV; ΔE -0.54 ± 0.02 eV

C=C=[C:1]=C(NC)[O:2][CH3:3]>>C=C=[C:1](C(NC)=[O:2])[CH3:3]
broken O2–C3; formed C1–C3
Ea = 2.32 ± 0.03 eV; ΔE -1.90 ± 0.02 eV

C=[C:1]=C=[C:2](NC)[O:3][CH3:4]>>C=[CH:1]C#[C:2]NC.[O:3]=[CH2:4]
broken C2–O3, C4–H5; formed C1–H5
Ea = 2.39 ± 0.02 eV; ΔE +0.65 ± 0.02 eV

C=C=[C:1]=C(OC)[NH:2][CH3:3]>>C=C=[C:1](C(OC)=[NH:2])[CH3:3]
broken N2–C3; formed C1–C3
Ea = 3.18 ± 0.03 eV; ΔE -1.10 ± 0.02 eV


C=C(O)C#C[CH:1]([NH2:2])[OH:3]>>C=C(O)C#C[CH:1]=[O:3].[NH3:2]
broken C1–N2, O3–H4; formed N2–H4
Ea = 1.84 ± 0.03 eV; ΔE +0.45 ± 0.02 eV

C=C(O)C#[C:1][CH:2](N)[OH:3]>>C=C(O)C#[CH:1].N[CH:2]=[O:3]
broken C1–C2, O3–H4; formed C1–H4
Ea = 2.26 ± 0.02 eV; ΔE -0.01 ± 0.02 eV

C=C(O)C#C[CH:1]([NH2:2])[OH:3]>>C=C(O)C#C[CH:1]=[NH:2].[OH2:3]
broken C1–O3, N2–H4; formed O3–H4
Ea = 2.37 ± 0.02 eV; ΔE +0.48 ± 0.02 eV

NC(O)C#CC(=[CH2:1])[OH:2]>>NC(O)C#CC([CH3:1])=[O:2]
broken O2–H3; formed C1–H3
Ea = 2.60 ± 0.02 eV; ΔE -0.42 ± 0.02 eV

C=C([OH:1])[C:2]#[C:3]C(N)O>>C=C1[O:1]/[C:2]1=[CH:3]/C(N)O
broken O1–H4; formed O1–C2, C3–H4
Ea = 3.13 ± 0.02 eV; ΔE +0.68 ± 0.02 eV

C=C(O)[C:1]#[C:2]C(N)[OH:3]>>C=C(O)/[CH:1]=[C:2]1\C(N)[O:3]1
broken O3–H4; formed C1–H4, C2–O3
Ea = 3.40 ± 0.02 eV; ΔE -0.07 ± 0.02 eV


C=N/C=C\C[CH:1]1[CH2:2][O:3]1>>C=N/C=C\C[C:1]([CH3:2])=[O:3]
broken C1–H4, C2–O3; formed C2–H4
Ea = 2.69 ± 0.09 eV; ΔE -1.25 ± 0.02 eV


C1N2CN1C2[CH3:1].CNCN[CH:2]=[S:3]>>CNCN[CH:2]([CH2:1]C1N2CN1C2)[SH:3]
broken C1–H4; formed C1–C2, H4–S3
Ea = 2.92 ± 0.04 eV; ΔE -0.21 ± 0.04 eV


C/N=C1/C[NH+:1]([BH-:3](OC)[C:4](=O)F)[O:2]1>>C/N=C(/C[NH:1][C:4](=O)F)[O:2][BH:3]OC
broken N1–O2, N1–B3, B3–C4; formed N1–C4, O2–B3
Ea = 1.30 ± 0.04 eV; ΔE -3.69 ± 0.04 eV